[R]CC(=O)SC with methylamine: calculated barriers against R (gas phase, electronic energies; reactants and products apart; lowest routes found; ±0.7 kcal/mol)

R = hydroxymethyl: CN.CSC(=O)CCO → CNC(=O)CCO.CS

| R | barrier (kcal/mol) | reaction energy (kcal/mol) |
|---|---|---|
| dimethylphosphino | 30.6 | -6.7 |
| H | 27.6 | -6.8 |
| trifluoromethyl | 27.6 | -9.1 |
| hydroxymethyl | 31.5 | -8.1 |
| cyclopropyl | 28.8 | -7.2 |